Calculated reactions, lowest barriers found (gas phase, no zero-point energy; products apart; closed-shell steps only; machine-learned potential, ±0.5 kcal/mol)

**O=Cc1ccc[nH]1**

| product | reaction energy (kcal/mol) | barrier (kcal/mol) |
|---|---|---|
| O/C=C1/C=CC=N1 | 16.2 | 27.8 |
| O=CC1=NCC=C1 | 20.6 | 53.1 |
| O=CC1C=CC=N1 | 24.6 | 57.6 |
| O=CC1[C]NC=C1 | 59.8 | 70.3 |
| [C-]#[O+].c1cc[nH]c1 | 8.9 | 97.9 |
| C=C=CC(=N)C=O | 50.1 | 117.2 |

**NC(=O)c1ccc(-c2ccco2)[nH]1**

| product | reaction energy (kcal/mol) | barrier (kcal/mol) |
|---|---|---|
| N=C=O.c1c[nH]c(-c2ccco2)c1 | 22.4 | 71.8 |